Computed reactions and their energies (electronic energies, gas phase; relative to separate molecules; products apart, ions in contact; closed-shell steps only)

CCP(C)C(N)COC
1. CCPC.COCC=N; ΔE +23.6 ± 0.6 kcal/mol
2. C.CCP(C)C(N)C=O; ΔE -1.8 ± 0.6 kcal/mol  (loss of methane)

CC/C(O)=C/C(=C=O)C#N
1. CCC(=O)/C=C(/C#N)C=O; ΔE -4.1 ± 0.7 kcal/mol  ([1,5] hydrogen shift)
2. CCc1cc(C#N)c(O)o1; ΔE -20.0 ± 0.7 kcal/mol
3. CCC1C=C(C#N)C(=O)O1; ΔE -26.9 ± 0.7 kcal/mol
4. CCC1=CC(=C=O)C(=N)O1; ΔE -5.7 ± 0.7 kcal/mol
5. CCC(=O)/C=C1\C=NC1=O; ΔE +10.6 ± 0.7 kcal/mol
6. N#C/C(C=O)=C/C1(O)CC1; ΔE +12.4 ± 0.7 kcal/mol

CO/C(O)=C(\C)N(N)S
1. COC(=O)/C(C)=N/S.N; ΔE -40.7 ± 0.6 kcal/mol  (loss of ammonia)
2. CO/C(O)=C(\C)N([NH3+])[S-]; ΔE +26.4 ± 0.6 kcal/mol  ([1,3] hydrogen shift)

CC(Br)C(=N)CNN
1. CC(Br)/C(N)=C/NN; ΔE +0.9 ± 0.6 kcal/mol
2. C=C(N)C(C)Br.N=N; ΔE +18.4 ± 0.6 kcal/mol
3. Br.C=CC(=N)CNN; ΔE +23.3 ± 0.6 kcal/mol  (loss of hydrogen bromide)
4. CC(Br)C(=N)C=N.N; ΔE -11.1 ± 0.6 kcal/mol  (loss of ammonia)
5. CC(Br)/C(N)=C\NN; ΔE +2.7 ± 0.6 kcal/mol  ([1,3] hydrogen shift)
6. C[C@@H](Br)[C@@]1(N)CNN1; ΔE +10.2 ± 0.6 kcal/mol

CC(C)(C)N1C=CC=CC1
1. C=C/C=C\C=N\C(C)(C)C; ΔE +8.8 ± 0.7 kcal/mol  (ring opening)
2. CC(C)(C)[N+]1=CCC=C[CH-]1; ΔE +19.8 ± 0.7 kcal/mol  (hydrogen shift)
3. CC(C)(C)C1C=CC=NC1; ΔE -5.3 ± 0.7 kcal/mol  ([1,5] shift of a group)
4. CC(C)(C)N1[C@@H]2C=CC[C@@H]21; ΔE +14.0 ± 0.7 kcal/mol
5. CC1(C)CC2C=CCN1C2; ΔE -6.1 ± 0.7 kcal/mol

C=CC(S)C(=C=O)/C=N\CO
1. C=CC(S)/C(=C/N=C)C(=O)O; ΔE -21.0 ± 0.8 kcal/mol  ([1,5] shift of a group)

CC1(C)C=NCS1
1. C=NC(C)C(C)=S; ΔE +19.6 ± 0.5 kcal/mol
2. C=C(C)/C=N\CS; ΔE +25.6 ± 0.5 kcal/mol
3. CC1(C)[CH-][NH+]=CS1; ΔE +35.5 ± 0.5 kcal/mol  ([1,2] hydrogen shift)
4. C.Cc1cncs1; ΔE -0.9 ± 0.5 kcal/mol  (loss of methane)

C/C(=C/S)ON.CC(C)(N)OS
1. CC(C)(NC(C)(CS)ON)OS; ΔE -15.8 ± 0.8 kcal/mol  (addition)

ClN1C=CC=CC1
1. ClC1C=CC=NC1; ΔE -28.2 ± 0.5 kcal/mol  ([1,5] shift of a group)
2. C=C/C=C\C=N\Cl; ΔE +4.1 ± 0.5 kcal/mol  (ring opening)
3. Cl.c1ccncc1; ΔE -43.2 ± 0.5 kcal/mol  (loss of hydrogen chloride)
4. C1=CC2C[N+]2=C1.[Cl-]; ΔE +37.8 ± 2.1 kcal/mol  (loss of chloride)
5. Cl[N+]1=CCC=C[CH-]1; ΔE +24.0 ± 0.5 kcal/mol  (hydrogen shift)

BC#CC1CN1.OC1CON1S
1. BC#CC1CN1.[O-]CC(O)[NH+]=S; ΔE +5.8 ± 0.9 kcal/mol

C/N=C(/CC(C)O)C(=O)Br
1. C=C(NC)C(=O)Br.CC=O; ΔE +14.5 ± 0.7 kcal/mol  (loss of acetaldehyde)
2. C/N=C(\Br)CC(C)O.[C-]#[O+]; ΔE +0.5 ± 0.7 kcal/mol  (loss of carbon monoxide)
3. C/N=C1/C[C@@H](C)O[C@@]1(O)Br; ΔE +1.1 ± 0.7 kcal/mol
4. C=N/C(CC(C)O)=C(\O)Br; ΔE +13.9 ± 0.7 kcal/mol  ([1,5] hydrogen shift)
5. Br.C=NC(=C=O)CC(C)O; ΔE +32.6 ± 0.7 kcal/mol  (loss of hydrogen bromide)
6. CN/C(=C\C(C)O)C(=O)Br; ΔE +4.0 ± 0.7 kcal/mol  ([1,3] hydrogen shift)
7. C/N=C(/C)C(=O)Br.CC=O; ΔE +16.8 ± 0.7 kcal/mol  (loss of acetaldehyde)
8. C.C/N=C(/CC=O)C(=O)Br; ΔE +15.9 ± 0.7 kcal/mol  (loss of methane)

S=C=C=C=C1CC(=S)CN1
1. C=C1CC(=N)C(=C=C=S)S1; ΔE -23.4 ± 0.7 kcal/mol  ([3,3] sigmatropic shift)
2. S=CC#CC1=NCC(=S)C1; ΔE -10.3 ± 0.7 kcal/mol  ([1,5] hydrogen shift)
3. S=CC#CC1=CC(=S)CN1; ΔE -17.1 ± 0.7 kcal/mol  ([1,5] hydrogen shift)
4. C=C([S-])C[NH+]=C=C=C=C=S; ΔE +43.2 ± 2.1 kcal/mol  (ring opening)
5. S=C=C=CC1=NCC(=S)C1; ΔE -16.3 ± 0.7 kcal/mol  ([1,3] hydrogen shift)
6. S=C1CN=C(C2=CC2=S)C1; ΔE -4.4 ± 0.7 kcal/mol